Computed barriers and reaction energies (gas phase, no zero-point energy; reactants and products apart; closed-shell steps only; from a machine-learned potential)

CC(C)(C[SiH3:3])[C:2](C)=[CH2:1]>>CC1(C)C[SiH2:3][CH2:1][CH:2]1C
broken Si3-H4; formed C1-Si3, C2-H4
activation energy 55.5 ± 0.6 kcal/mol; energy change -23.4 ± 0.6 kcal/mol

CC(C)(C[SiH3:3])[C:2](C)=[CH2:1]>>CC1(C)C[SiH2:3][C:2]1(C)[CH3:1]
broken Si3-H4; formed C1-H4, C2-Si3
activation energy 59.9 ± 2.1 kcal/mol; energy change -4.9 ± 0.6 kcal/mol

CC(=[CH2:1])[C:2](C)(C)[CH2:3][SiH3:4]>>CC([CH3:1])=[C:2](C)C.[CH2:3]=[SiH2:4]
broken C2-C3, Si4-H5; formed C1-H5
activation energy 62.0 ± 0.6 kcal/mol; energy change 41.0 ± 0.6 kcal/mol

CC(=[CH2:1])[C:2](C)(C)[CH2:3][SiH3:4]>>CC([CH2:1][SiH2:4][CH3:3])=[C:2](C)C
broken C2-C3, Si4-H5; formed C1-Si4, C3-H5
activation energy 70.1 ± 0.6 kcal/mol; energy change -12.3 ± 0.6 kcal/mol

C=C(C(C)(C)[CH2:2][SiH3:3])[CH3:1]>>C=C(C(C)(C)[CH3:2])[CH2:1][SiH3:3]
broken C1-H4, C2-Si3; formed C1-Si3, C2-H4
activation energy 91.2 ± 0.6 kcal/mol; energy change -0.4 ± 0.6 kcal/mol

C=[C:1](C)[C:2](C)(C)[CH2:3][SiH3]>>C=[CH:1]C.C[C:2](C)=[CH:3][SiH3]
broken C1-C2, C3-H4; formed C1-H4
activation energy 104.7 ± 0.6 kcal/mol; energy change 22.1 ± 0.6 kcal/mol

C[C@H](O)[C@@H:1]([OH:2])[CH2:3]CCN>>CC(O)/[CH:1]=[CH:3]/CCN.[OH2:2]
broken C1-O2, C3-H4; formed O2-H4
activation energy 68.7 ± 0.6 kcal/mol; energy change 15.0 ± 0.6 kcal/mol

C[C@H:1]([OH:2])[C@H:3](CCCN)[OH:4]>>C[C:1](=[O:2])[CH2:3]CCCN.[OH2:4]
broken C1-H5, O2-H6, C3-O4; formed C3-H5, O4-H6
activation energy 71.5 ± 0.6 kcal/mol; energy change -1.1 ± 0.6 kcal/mol

NCCC[C@H](O)[C@H:2]([CH3:1])[OH:3]>>NCCCC(O)[CH:2]=[CH2:1].[OH2:3]
broken C1-H4, C2-O3; formed O3-H4
activation energy 76.8 ± 0.6 kcal/mol; energy change 17.2 ± 0.6 kcal/mol

C[C@H](O)[C@@H:1]([OH:2])[CH2:3]CCN>>CC(O)[CH:1]=[O:2].NCC[CH3:3]
broken C1-C3, O2-H4; formed C3-H4
activation energy 88.0 ± 0.6 kcal/mol; energy change 13.9 ± 0.6 kcal/mol

NCCC[C@H](O)[C@H:2]([CH3:1])[OH:3]>>NCCCC(O)[CH:2]=[O:3].[CH4:1]
broken C1-C2, O3-H4; formed C1-H4
activation energy 93.1 ± 0.6 kcal/mol; energy change 12.0 ± 0.6 kcal/mol

C=CC(C)[CH:3]=[CH2:2].FNC[OH:1]>>C=C[C@@H](C)[C@@H:3]([O:1]CNF)[CH3:2]
broken O1-H4; formed O1-C3, H4-C2
activation energy 50.6 ± 0.7 kcal/mol; energy change -16.6 ± 0.7 kcal/mol

C=CC(C)[CH:2]=[CH2:3].FNC[OH:1]>>C=C[C@H](C)[C@@H:2]([O:1]CNF)[CH3:3]
broken O1-H4; formed O1-C2, H4-C3
activation energy 52.5 ± 0.7 kcal/mol; energy change -14.5 ± 0.7 kcal/mol

C=CC(C)[CH:2]=[CH2:3].FNC[OH:1]>>C=CC(C)[CH2:2][CH2:3][O:1]CNF
broken O1-H4; formed O1-C3, H4-C2
activation energy 56.3 ± 0.7 kcal/mol; energy change -12.7 ± 0.7 kcal/mol

C=CC(C)[CH:2]=[CH2:3].OC[NH:1]F>>C=CC(C)[CH2:2][CH2:3][N:1](F)CO
broken N1-H4; formed N1-C3, H4-C2
activation energy 59.9 ± 0.7 kcal/mol; energy change -24.3 ± 0.7 kcal/mol

N[C@H:1]([F:2])[C@@H:3]1N=[CH:4]1>>N/[CH:1]=[CH:3]/N=[CH:4]/[F:2]
broken C1-F2, C3-C4; formed F2-C4
activation energy 39.5 ± 0.4 kcal/mol; energy change -20.9 ± 0.4 kcal/mol

N[C@H](F)[C@@H:1]1N=[CH:2]1>>NC(F)[CH2:1][N+]#[C-:2]
broken C1-C2, C2-H3; formed C1-H3
activation energy 44.6 ± 0.4 kcal/mol; energy change -19.3 ± 0.4 kcal/mol

C1=N[C@H]1[C@H:2]([NH2:1])[F:3]>>C1=NC1[CH:2]=[NH:1].[FH:3]
broken N1-H4, C2-F3; formed F3-H4
activation energy 45.4 ± 0.4 kcal/mol; energy change 15.5 ± 0.4 kcal/mol

N[C@H:1]([F:2])[C@H:3]1C=N1>>N/[CH:1]=[C:3]1C=N/1.[FH:2]
broken C1-F2, C3-H4; formed F2-H4
activation energy 54.6 ± 0.4 kcal/mol; energy change 30.2 ± 0.4 kcal/mol

F[C@H]([C@H]1[CH:2]=[N:3]1)[NH2:1]>>F[C@@H]1[C@H]2[C@@H:2]([NH:1]1)[NH:3]2
broken N1-H4; formed N1-C2, N3-H4
activation energy 60.6 ± 0.5 kcal/mol; energy change 8.6 ± 0.4 kcal/mol

F[C@@H:2]([NH2:1])[C@H:3]1C=[N:4]1>>C1=[CH:3][NH:4]1.F[CH:2]=[NH:1]
broken N1-H5, C2-C3; formed N4-H5
activation energy 69.7 ± 0.4 kcal/mol; energy change 56.4 ± 0.5 kcal/mol

C=C[C:1]1(S)[NH:2][C:3](=O)[NH:4]1>>C=C[C:1](S)=[NH:4].O=[C:3]=[NH:2]
broken C1-N2, C3-N4
activation energy 34.3 ± 0.6 kcal/mol; energy change 4.1 ± 0.6 kcal/mol

C=CC1([SH:1])NC(=O)[NH:2]1>>C=CC1([S-:1])NC(=O)[NH2+:2]1
broken S1-H3; formed N2-H3
activation energy 36.7 ± 0.6 kcal/mol; energy change 23.9 ± 0.6 kcal/mol

C=C[C:1]1([SH:2])NC(=[O:3])[NH:4]1>>C=C[C:1](NC([OH:3])=[NH:4])=[S:2]
broken C1-N4, S2-H5; formed O3-H5
activation energy 67.8 ± 0.6 kcal/mol; energy change -10.2 ± 0.6 kcal/mol

C=CC1(S)[NH:1][C:2](=O)[NH:3]1>>C=CC(S)([NH2:1])[N:3]=[C:2]=O
broken N1-C2, N3-H4; formed N1-H4
activation energy 82.3 ± 0.6 kcal/mol; energy change -2.2 ± 0.6 kcal/mol

CC(C)[C:1]1(C)[NH:2][CH2:3][C:4]1=O>>CC(C)[C:1](C)=[NH:2].O=[C:4]=[CH2:3]
broken C1-C4, N2-C3
activation energy 57.9 ± 0.6 kcal/mol; energy change 12.2 ± 0.6 kcal/mol

CN1CC(=[CH2:1])C(=[CH2:2])C1=O>>CN1CC2=C(C1=O)[CH2:2][CH2:1]2
formed C1-C2
activation energy 55.6 ± 0.6 kcal/mol; energy change 22.6 ± 0.6 kcal/mol

C=C1CN([CH3:1])C(=O)C1=[CH2:2]>>C=C1C[N+](=[CH2:1])C([O-])=C1[CH3:2]
broken C1-H3; formed C2-H3
activation energy 77.0 ± 0.6 kcal/mol; energy change 22.9 ± 0.7 kcal/mol

C=C1C(=[CH2:2])C(=O)N(C)[CH2:1]1>>C=C1C([CH3:2])=C([O-])[N+](C)=[CH:1]1
broken C1-H3; formed C2-H3
activation energy 85.9 ± 0.7 kcal/mol; energy change 19.1 ± 0.6 kcal/mol

C=[C:1]1CN(C)C(=O)[C:2]1=[CH2:3]>>C=[CH:1]CN(C)C(=O)[C:2]#[CH:3]
broken C1-C2, C3-H4; formed C1-H4
activation energy 115.3 ± 0.6 kcal/mol; energy change 42.4 ± 0.6 kcal/mol

CN[CH:2](C=[CH2:1])[CH2:3]/N=[CH:4]\Cl>>CN/[CH:2]=C\[CH2:1][CH:4](Cl)N=[CH2:3]
broken C2-C3; formed C1-C4
activation energy 40.8 ± 0.7 kcal/mol; energy change -1.7 ± 0.6 kcal/mol

CNC(C/N=[CH:3]\[Cl:4])[CH:2]=[CH2:1]>>CN[C@@H]1CN=[CH:3][C@@H:2]1[CH2:1][Cl:4]
broken C3-Cl4; formed C1-Cl4, C2-C3
activation energy 54.5 ± 0.6 kcal/mol; energy change -15.1 ± 0.6 kcal/mol

C=C[CH:1](C/N=[CH:2]\[Cl:3])NC>>C=C[C:1](CN=[CH2:2])(NC)[Cl:3]
broken C1-H4, C2-Cl3; formed C1-Cl3, C2-H4
activation energy 56.2 ± 0.6 kcal/mol; energy change -0.4 ± 0.6 kcal/mol

CNC(C/[N:3]=[CH:4]\Cl)[CH:2]=[CH2:1]>>CN[C@@H]1C[N:3]2[CH2:1][C@H:2]1[C@@H:4]2Cl
formed C1-N3, C2-C4
activation energy 59.9 ± 2.1 kcal/mol; energy change 8.3 ± 0.7 kcal/mol

Cl/C=N\C[CH:2](C=[CH2:1])[NH:3][CH3:4]>>Cl/C=N\C/[CH:2]=C\[CH3:1].[NH:3]=[CH2:4]
broken C2-N3, C4-H5; formed C1-H5
activation energy 60.1 ± 0.6 kcal/mol; energy change 18.0 ± 0.6 kcal/mol